Addition, calculated (electronic energies, gas phase; relative to separate molecules; closed-shell steps only; machine-learned potential, ±0.03 eV)

reaction energy in eV
- C/N=C/C(N)O.Cc1csc(S)c1 → C/N=C/[C@H](N)O[C@]1(C)C=C(S)SC1: 0.17
- Br.CC(Cl)c1ccccc1 → C[C@H](Cl)C1=CC=C[C@H](Br)C1: 0.45
- C=NC(N)PC.S=C1BSC1 → CPC(N)NCSC1=CSB1: -0.34
- C=P.CC(C)C(C)Cl → CPC(C)(C)C(C)Cl: -1.18
- C=C(C)CCCl.CS → CC(CCS)CCCl: -0.96
- C=[N+]=[N-].OB(O)CCCl → C=NNC(CCl)B(O)O: -0.70
- C#[N+][O-].CSC(C)Cl → CC(Cl)SC/C=N\O: -1.40
- C=CC=C.ClCCC1CC1 → C=C[C@H](C)[C@H](Cl)CC1CC1: -1.00
- C#N.C=CCC(C)Cl → CC(Cl)/C=C/CC=N: -0.39
- Br.FC(F)(F)c1ccc(CCCl)cc1 → FC(F)(F)C1=C[C@H](Br)[C@@H](CCCl)C=C1: 0.61
- C=C(C)CCCl.C=CC=C → C=C(CCCl)CC/C=C\C: -0.87
- C=CC(=C)CBr.CC(C)C(O)S → C=C[C@](C)(CBr)S[C@H](O)C(C)C: -0.83
- CC(Cl)C#N.O=CO → CC(Cl)/C=N/OC=O: 1.33
- C=P.CC(C)C(C)Cl → CC(Cl)C(C)(C)CP: -1.02
- C=CC(=C)C.CC(=O)C(C)Cl → C=C(C)C(C)O/C(C)=C(\C)Cl: -0.10